Isomers, calculated energies in kcal/mol (gas phase, electronic energies; best shapes found)

isomer,energy
N#CC1(Cl)COC1(F)F,0.0
N#CC1(CCl)OC1(F)F,7.4 ± 0.6
N#CC1(C(F)(F)Cl)CO1,12.3 ± 0.6

isomer,energy
C=C(ON)C(=O)O,0.0
NOC1COC1=O,12.8 ± 0.5
NO/C(C=O)=C\O,16.3 ± 0.5
NOC(=C=O)CO,33.5 ± 0.5

isomer,energy
COC(=O)C[N+]#N,0.0
CO/C(O)=C\[N+]#N,1.5 ± 0.5
C[OH+]C(=O)C=[N+]=[N-],26.1 ± 0.5

isomer,energy
Nc1cccn1P,0.0
N=C1C=CCN1P,4.9 ± 0.5
N=C/C=C\CN=P,37.1 ± 0.5
[NH-]C1=CCC[N+]1=P,39.7 ± 2.1
[NH-]C1=CCC=[N+]1P,47.6 ± 0.5

isomer,energy
CCC(C)(CF)C(=O)F,0.0
CC/C(CF)=C(/F)OC,35.5 ± 0.6
CO[C@]1(F)[C@H](C)[C@H]1CF,42.0 ± 0.6
CC[C@H]1[C@@H](F)[C@]1(F)OC,48.3 ± 0.6

isomer,energy
CC1(Br)CCOCO1,0.0
C[C@H]1OCOC[C@H]1Br,6.0 ± 0.6
C/C=C(/Br)COCO,20.3 ± 0.6
C=COCOCCBr,28.0 ± 0.6

isomer,energy
CCC#C/N=C/CO,0.0
CCC#CN/C=C/O,6.8 ± 0.6
OCCN=C=C1CC1,11.8 ± 0.6
CCC#CNC1CO1,17.0 ± 0.6

isomer,energy
C[C@]1(Br)C=N[C@H](ON)CC1,0.0
C=CC(C)(Br)C/N=C/ON,15.1 ± 0.7
C=NC(C/C=C(/C)Br)ON,23.0 ± 0.7

isomer,energy
C=C/C=C(C)/N=C(/C)Br,0.0
C=C/C=C(C)/N=C(\C)Br,3.7 ± 0.6
C/C(Br)=N/C1(C)[C@H]2C[C@@H]21,27.6 ± 0.6
C/C=N/[C@@]1(C)[C@H]2[C@@H](Br)[C@@H]21,33.9 ± 0.7
C/C=N/C(C)(Br)C1C=C1,38.2 ± 0.6
C/C(=N/C(C)Br)C1C=C1,39.9 ± 0.6
C=C(NC(C)Br)C1C=C1,41.1 ± 0.6
C/C(=N/CCBr)C1C=C1,42.8 ± 0.6

isomer,energy
N/C=C\N=C1/CCS1,0.0
N/C=C/N=C1/CCS1,0.4 ± 0.6
N=CC(N)C1=CCS1,12.9 ± 0.6
N[C@H]1C=N[C@]12CCS2,18.6 ± 0.6
N[C@@H]1C2=N[C@@H]1SCC2,36.2 ± 0.6